Isomers by computed energy, kcal/mol (gas phase, electronic energies; best shapes found; ±0.5 kcal/mol)

CB1C=CC=C=N1  0.0
C=BC/C=C\C#N  33.6
C=B/C=C\C=C=N  50.5

---

C=CC1(C)CS/C(=C/C)N1  0.0
C=C=C(C)CSC(=N)CC  18.3
C=C1CC1(C)NC(=S)CC  18.6

---

C[C@@H]1[C@@H](C)PO[C@H]1O  0.0
CCC(C)POC=O  0.3
C[C@@H](P)[C@@H](C)C(=O)O  1.8
C[C@@H](C=O)[C@@H](C)PO  8.7
C/C(=C\O)C(C)PO  14.9

---

S=CN/C=C\Cl  0.0
S/C=N/C=C\Cl  12.4
S[C@H]1N=C[C@H]1Cl  24.0

---

COC(=O)C(F)Cl  0.0
COC(Cl)C(=O)F  3.8
COC(F)C(=O)Cl  7.5
CO/C(O)=C(\F)Cl  29.6
CO[C@]1(F)O[C@H]1Cl  29.9
CO[C@]1(Cl)O[C@H]1F  32.4

---

CO[C@H]1CC(=O)[C@H](C)C1  0.0
COC1CC(C)=C(O)C1  10.9
COC(C)CC(C)=C=O  23.4
CO[C@@H]1C[C@@](C)(C=O)C1  24.3
CO[C@]1(C)C[C@]1(C)C=O  25.3
COC(C)CC1=C(O)C1  59.6